Isomers, calculated energies in kcal/mol (gas phase, electronic energies; best shapes found; machine-learned potential, ±0.6 kcal/mol)

isomer,energy
C=C(C)/C(S)=C(\C)F,0
CC1=C(S)C(C)(F)C1,0
C=C(F)C(S)=C(C)C,1
CC(C)=C1SC1(C)F,3
CC(F)=C=C(C)CS,15

isomer,energy
C=CC(=N)SC,0
CSC1=CCN1,23
C[NH+]1CC=C1[S-],30

isomer,energy
CC1CO/C(=C(/F)Cl)S1,0
C/C=C\OC(=S)C(F)Cl,3
C=CCOC(=S)C(F)Cl,5
C=CCO/C(S)=C(/F)Cl,24

isomer,energy
CC1OPC(N)(N)O1,0
CC(O)O/C(N)=[NH+]/[PH-],29
C[C@H](O)O[C@]1(N)NP1,29